Calculated relative energies of isomers, kcal/mol (gas phase, electronic energies; best shapes found; ±0.5 kcal/mol)

| isomer | energy |
|---|---|
| CCCOC(C)=O | 0 |
| CCC(O)C(C)=O | 9 |
| CCC(=O)C(C)O | 9 |
| C/C=C/C(C)(O)O | 16 |
| C/C=C\C(C)(O)O | 18 |
| C=C(O)C(O)CC | 22 |
| CC[C@@H]1O[C@]1(C)O | 28 |

---

| isomer | energy |
|---|---|
| CC1(CN)CN=NCS1 | 0 |
| C=N/N=C\C(C)(S)CN | 9 |
| C/C(=C/N=N\CS)CN | 19 |
| C=C(CN)C/N=N\CS | 25 |

---

| isomer | energy |
|---|---|
| C[C@@H]1C(=N)[O+](C)[BH2-][C@@H]1C | 0 |
| CC1=C(N)[O+](C)[BH2-]C1C | 10 |
| C=[O+][BH2-]C(C)/C(C)=C/N | 21 |

---

| isomer | energy |
|---|---|
| CC1(C(=O)F)CCCC1=O | 0 |
| C=CC(C)(C(C)=O)C(=O)F | 19 |
| C=CC(C)(C(=C)O)C(=O)F | 31 |
| C=C[C@@]1(C)C(=C)O[C@]1(O)F | 45 |

---

| isomer | energy |
|---|---|
| C[C@@H](N)[C@H]1CNCOP1C | 0 |
| C=NC[C@H]([C@@H](C)N)P(C)O | 6 |
| C=NCOP(C)CC(C)N | 16 |

---

| isomer | energy |
|---|---|
| C=NC(N)=O | 0 |
| C=C(N)N=O | 60 |
| NC12CN1O2 | 86 |

---

| isomer | energy |
|---|---|
| C=CCC(Cl)C(=O)F | 0 |
| O=C(F)C1(Cl)CCC1 | 1 |
| FC1=C(Cl)CCCO1 | 8 |

---

| isomer | energy |
|---|---|
| C[C@@H]1CCC2=COC[C@]21C | 0 |
| CC1=CC[C@@H]2COC[C@@]12C | 9 |
| C=C(C)C(C)(C=O)C(=C)C | 12 |
| C=C(C)C1(C)COCC1=C | 15 |
| C#CCOCC(C)=C(C)C | 47 |

---

| isomer | energy |
|---|---|
| C=C1[C@@H](C)[C@](C)(O)C[C@@H]1C | 0 |
| CC1=C(C)C(C(C)C)CO1 | 4 |
| C=C(C(C)C)C(C)C(C)=O | 4 |
| CC(C)=C1CO[C@@H](C)[C@@H]1C | 8 |
| C=C(/C(C)=C(\C)O)C(C)C | 14 |

---

| isomer | energy |
|---|---|
| CC1=C(O)CC(=O)O1 | 0 |
| CC(=O)/C(O)=C\C=O | 12 |
| Cc1oc(O)cc1O | 12 |
| C=C=C(O)CC(=O)O | 22 |
| CC(=O)C1(O)CC1=O | 39 |